Calculated reactions, lowest barriers found (gas phase, no zero-point energy; products apart; ±0.4 kcal/mol)

{
  "reactant": "OCC1=NCC1",
  "reactions_kcal_mol": [
    {
      "product": "C=NC(=C)CO",
      "barrier": 37.5,
      "reaction_energy": -0.4,
      "type": "ring opening"
    },
    {
      "product": "O/C=C1\\CCN1",
      "barrier": 75.3,
      "reaction_energy": 7.4,
      "type": "[1,3] hydrogen shift"
    },
    {
      "product": "C=O.[C-]#[N+]CC",
      "barrier": 77.4,
      "reaction_energy": 14.5,
      "type": "loss of formaldehyde"
    },
    {
      "product": "C=C1CC=N1.O",
      "barrier": 92.4,
      "reaction_energy": 15.0,
      "type": "loss of water"
    },
    {
      "product": "C1=NCC1.C=O",
      "barrier": 101.1,
      "reaction_energy": 25.2,
      "type": "loss of formaldehyde"
    }
  ]
}

{
  "reactant": "C#CC(C)OC(=O)CO",
  "reactions_kcal_mol": [
    {
      "product": "CC=C=COC(=O)CO",
      "barrier": 45.1,
      "reaction_energy": 1.2,
      "type": "[3,3] sigmatropic shift"
    },
    {
      "product": "C#CC=C.O=C(O)CO",
      "barrier": 51.2,
      "reaction_energy": 13.5
    },
    {
      "product": "C#CC(C)O.O=C=CO",
      "barrier": 82.5,
      "reaction_energy": 52.7
    },
    {
      "product": "CC1C=COCC(=O)O1",
      "barrier": 85.8,
      "reaction_energy": -18.3
    }
  ]
}